[1,2] shift of a group, calculated barrier and reaction energy (gas phase, no zero-point energy; closed-shell steps only; from a machine-learned potential)

(barrier, reaction energy; kcal/mol)
CC(C)=C(C[SiH3])C(C)(O)N=O → CC(C)=C(C[SiH3])/[N+]([O-])=C(/C)O: 42.1 ± 0.8, -8.4 ± 0.8
CCSC(Cl)Cl → CC[S+](Cl)[CH-]Cl: 43.6 ± 0.4, 25.4 ± 0.4
CCNN(C)P1CCC1=O → CCNP1(=NC)CCC1=O: 55.9 ± 0.7, -18.5 ± 0.7
N#CC1=C([O-])C=CC(=O)C1CC=O → N#CC1(CC=O)C=C([O-])C=CC1=O: 65.8 ± 1.1, 15.9 ± 0.9
CC(O)(P)CO → CC(CO)=[PH2]O: 68.4 ± 0.4, 13.7 ± 0.4
C/C(O)=C/OCON → C/C(O)=C/OC[NH2+][O-]: 68.9 ± 2.1, 23.3 ± 0.6